Calculated reactions, lowest barriers found (electronic energies, gas phase; products in contact; closed-shell steps only)

From CC(=S)/C(N)=C(/C)O

| product | barrier (kcal/mol) | reaction energy (kcal/mol) | kind |
|---|---|---|---|
| CC(=O)/C(N)=C(/C)S | 5 ± 1 | 0 ± 1 | [1,5] hydrogen shift |

From C=CC1(C(F)F)CN1C

| product | barrier (kcal/mol) | reaction energy (kcal/mol) | kind |
|---|---|---|---|
| C=C[C-](C(F)F)[N+](=C)C | 40 ± 1 | +14 ± 1 | ring opening |
| C=NC/C(=C/C)C(F)F | 48 ± 1 | -14 ± 1 |  |
| C=CC(C)(N=C)C(F)F | 68 ± 2 | -15 ± 1 |  |

From C[O+](CB(O)O)C(C)(C)C

| product | barrier (kcal/mol) | reaction energy (kcal/mol) | kind |
|---|---|---|---|
| C=[O+]C(C)(C)C.CB(O)O | 64 ± 1 | +7 ± 1 |  |